Isomers by computed energy, kJ/mol (electronic energies, gas phase; best shapes found; ±2 kJ/mol)

OC1=NCPCC1 < C=NC(=O)PCC < C=NC(=O)CCP < C=NC1(O)CCP1
0, 75, 76, 125

---

CC(F)(F)C#CC=O < CC(F)=C=C(F)C=O < OC=C=C1CC1(F)F
0, 22, 131